[2+2] cycloaddition, calculated (gas phase, no zero-point energy; relative to separate molecules; closed-shell steps only; ±0.8 kcal/mol)

(reaction energy; kcal/mol)
- C=C1NC(=C=O)S1.COB1C=C1C → C=C1N[C@]2(S1)C(=O)[C@]1(C)B(OC)[C@H]21: -44.1
- C=C1NC1(C)Br.S=C=NC1=CS1 → CC1(Br)NC12CC1/C(=N/[C-]=S)[S+]12: -22.2
- CC(Br)=C=CS.OB1C=CCO1 → C/C(Br)=C1/[C@H](S)[C@H]2B(O)OC[C@@H]12: -31.9
- CN=C=CCCl.COC(F)=S → C/N=C1\[C@H](CCl)S[C@@]1(F)OC: -20.7
- C/C=C(\Br)CF.O/C=C/Br → C[C@H]1[C@@H](Br)[C@H](O)[C@]1(Br)CF: -28.0